Calculated reactions (gas phase, electronic energies; relative to separate molecules; closed-shell steps only)

Start: N#CCC1CO1.NO

| product | barrier (kcal/mol) | kind |
|---|---|---|
| N=C(CC1CO1)ON | 50.5 ± 0.6 | addition |
| N=C(CC1CO1)NO | 52.3 ± 0.6 | addition |
| N#CCCOCNO | 78.5 ± 0.6 |  |


Start: C=CC[C@H]1O[C@H]1CF

| product | barrier (kcal/mol) | kind |
|---|---|---|
| C=CCCC(=O)CF | 59.4 ± 2.1 |  |
| C=C/C=C/C(O)CF | 59.7 ± 0.6 |  |
| C=C/C=C\C(O)CF | 64.0 ± 0.6 |  |
| C=CCC(O)/C=C/F | 64.9 ± 0.6 |  |
| C=CCC1OC1=C.F | 74.9 ± 0.6 | loss of hydrogen fluoride |
| C=C[C@H]1CO[C@H]1CF | 81.2 ± 2.1 |  |
| F[C@H]1CCC[C@H]2O[C@@H]12 | 103.2 ± 0.6 |  |


Start: CN.N#CC1CO1

| product | barrier (kcal/mol) | kind |
|---|---|---|
| CNCC(O)C#N | 44.4 ± 0.6 |  |
| CNC(=N)C1CO1 | 45.5 ± 0.5 | addition |
| CC(C#N)OCN | 65.4 ± 0.5 |  |
| N=C(CN)C1CO1 | 91.8 ± 0.5 | addition |


Start: CSC1(P)CS1.N#COC(=S)Cl

| product | barrier (kcal/mol) | kind |
|---|---|---|
| CSC1(PC(=N)OC(=S)Cl)CS1 | 35.0 ± 0.8 | addition |
| CSC1(PN[C]OC(=S)Cl)CS1 | 57.2 ± 2.2 | addition |


Start: O=C(O)C1CO1.c1ccoc1

| product | barrier (kcal/mol) | kind |
|---|---|---|
| O=C(O[C@H]1C=CCO1)[C@H]1CO1 | 31.2 ± 0.5 | addition |
| O=C(O[C@H]1CC=CO1)[C@H]1CO1 | 37.0 ± 0.4 | addition |
| O[C@]1([C@H]2CO2)O[C@H]2C=C[C@@H]1O2 | 37.3 ± 0.5 | [4+2] cycloaddition |
| O=C(O)[C@H]1O[C@@H]1[C@@H]1C=CCO1 | 62.2 ± 0.5 | addition |
| O/C(OC1C=COC1)=C1/CO1 | 64.0 ± 0.5 | addition |
| OC(O)(c1ccoc1)C1CO1 | 76.0 ± 0.5 | addition |


Start: CO[N+](=[SiH2])[C-]=C(C)C

| product | barrier (kcal/mol) | kind |
|---|---|---|
| CC(C)=C=[N+]=[SiH2].C[O-] | 12.6 ± 2.1 | dissociation |
| CO[SiH2]N=C=C(C)C | 12.8 ± 2.1 | [1,2] shift of a group |